Calculated relative energies of isomers, kcal/mol (electronic energies, gas phase; best shapes found; machine-learned potential)

C=C[SiH2][C@@H]1CSC[C@@H](C)S1  0.0
C=C[SiH2][C@@H](C)S[C@@H](C)C=S  16.2 ± 0.7
C=C[SiH2]C(=C)SC(C)CS  17.3 ± 0.7

N=CC(N)F  0.0
N[C@@H]1N[C@@H]1F  18.9 ± 0.3
N[C]NCF  21.1 ± 0.3

CS(=O)C(Cl)C=N  0.0
C[S+](O)[CH-]C(=N)Cl  8.7 ± 0.5
CS(=O)C1NC1Cl  10.7 ± 0.5
[CH2-][S+](O)C1NC1Cl  41.0 ± 0.5
C[S+](O)[C-]1NC1Cl  49.5 ± 0.5

CC=C=CC(=N)OC(C)=O  0.0
CC#CC(C=N)OC(C)=O  10.3 ± 0.7
C=C=C=CC(N)OC(C)=O  17.3 ± 0.7
CC#C[C@@H]1N[C@H]1OC(C)=O  22.2 ± 0.7
CC#C[C@H]1[C@@H]2O[C@](C)(O)N12  49.5 ± 0.7
CC1=C=C2N[C@H]2O[C@H](C)O1  68.5 ± 0.7

CC(=O)NC(=N)CC(C)(C)C  0.0
CC(=O)NCC(=N)C(C)(C)C  4.8 ± 0.8
CC(=O)NC(C=N)C(C)(C)C  6.9 ± 0.8
CC(=O)N/C=N/CC(C)(C)C  10.8 ± 0.8
CC(=O)/N=C/C(N)C(C)(C)C  18.6 ± 0.8
CC(=O)N[C@@H]1N[C@H]1C(C)(C)C  22.6 ± 0.8

COCCCC(=O)F  0.0
CCC(OC)C(=O)F  1.1 ± 0.6
CO[C@@H]1CC[C@]1(O)F  22.1 ± 0.6

COCC(=N)CC(C)C  0.0
COC[C@@H]1N[C@H]1C(C)C  16.6 ± 0.6
COC/C=[NH+]/[CH-]C(C)C  39.7 ± 0.6

CC(C)C(CN)CC=O  0.0
CC(C)C(O)C/C=C/N  2.8 ± 0.6
CC1(C)[C@@H](CN)C[C@H]1O  9.4 ± 0.6
C=C(C)C(O)CCCN  9.5 ± 0.6

CC[C@@H]1C[C@H](C)OP(N)C1  0.0
C[C@@H]1CCP(N)O[C@@H](C)C1  4.1 ± 0.7
C/C=C/C(CC)CP(N)O  13.5 ± 0.7
C=CCC(CC)CP(N)O  15.3 ± 0.7
CC[C@@H](C)C[C@H](C)OP=N  17.6 ± 0.7
CCC(CPN)CC(C)=O  26.6 ± 0.7
CC[C@@H](CP=N)C[C@H](C)O  41.6 ± 0.7

C/C(C#N)=C(/O)SC(C)(C)C  0.0
C=C(C=N)C(=O)SC(C)(C)C  6.3 ± 0.8
CC(=C=N)C(=O)SC(C)(C)C  7.9 ± 0.8
Cc1cnoc1SC(C)(C)C  17.7 ± 0.8
CC(C)(C)SC(=O)C1(C)C=N1  26.3 ± 0.8